Computed reactions and barriers (electronic energies, gas phase; products apart; closed-shell steps only)

CN(O)C(=[CH2:1])[OH:2] → CN(O)C([CH3:1])=[O:2] ([1,3] hydrogen shift): broken O2–H3; formed C1–H3; ΔE -23.9 ± 0.4 kcal/mol; Ea = 45.6 ± 0.4 kcal/mol

C=C(O)[N:1]([CH3:2])[OH:3] → C=C(O)[N:1]=[CH2:2].[OH2:3] (loss of water): broken N1–O3, C2–H4; formed O3–H4; ΔE -22.9 ± 0.4 kcal/mol; Ea = 54.2 ± 0.5 kcal/mol

C=[C:1]([OH:2])[N:3](C)O → C=[C:1]=[O:2].C[NH:3]O (loss of ketene): broken C1–N3, O2–H4; formed N3–H4; ΔE 16.0 ± 0.4 kcal/mol; Ea = 76.8 ± 0.4 kcal/mol

CN(O)[C:2](=[CH2:1])[OH:3] → CN(O)[C:2]#[CH:1].[OH2:3] (loss of water): broken C1–H4, C2–O3; formed O3–H4; ΔE 39.0 ± 0.4 kcal/mol; Ea = 88.6 ± 0.4 kcal/mol

* * *

SC(Cl)(/[CH:2]=C\[SH:1])[C:3]#[C:4]CCl → S[C@@]1(Cl)[C@H:2](C=[S:1])/[C:3]1=[CH:4]/CCl (rearrangement): broken S1–H5; formed C2–C3, C4–H5; ΔE -3.6 ± 0.7 kcal/mol; Ea = 38.6 ± 0.7 kcal/mol

* * *

CC(=[C:1]=O)[P:2](O)[SH:3] → C/C([C:1](=O)[SH:3])=[P:2]\O ([1,3] shift of a group): broken P2–S3; formed C1–S3; ΔE 4.5 ± 0.5 kcal/mol; Ea = 23.5 ± 0.5 kcal/mol

CC(=C=O)[P:1]([OH:2])[SH:3] → CC(=C=O)[P:1]=[S:3].[OH2:2] (loss of water): broken P1–O2, S3–H4; formed O2–H4; ΔE 16.1 ± 0.5 kcal/mol; Ea = 33.0 ± 0.5 kcal/mol

C[C:1](=C=[O:2])[P:3](O)[SH:4] → C[C:1]#C[OH:2].O[P:3]=[S:4] (fragmentation): broken C1–P3, S4–H5; formed O2–H5; ΔE 38.0 ± 0.5 kcal/mol; Ea = 33.9 ± 0.5 kcal/mol

C[C:1](=C=O)[P:2](O)[SH:3] → C[CH:1]=C=O.O[P:2]=[S:3] (fragmentation): broken C1–P2, S3–H4; formed C1–H4; ΔE 9.0 ± 0.5 kcal/mol; Ea = 35.1 ± 0.5 kcal/mol

CC(=C=O)[P:1]([OH:2])[SH:3] → CC(=C=O)[P:1]=[O:2].[SH2:3] (loss of hydrogen sulfide): broken P1–S3, O2–H4; formed S3–H4; ΔE 21.0 ± 0.5 kcal/mol; Ea = 36.8 ± 0.5 kcal/mol

* * *

CCN(CC)[CH2:2][O:1]CC → CCN(CC)[CH:2].CC[OH:1] (loss of ethanol): broken O1–C2, C2–H3; formed O1–H3; ΔE 48.8 ± 0.6 kcal/mol; Ea = 56.2 ± 0.6 kcal/mol

CCOC[N:1](CC)[CH2:2][CH3:3] → CCOC[NH:1]CC.[CH2:2]=[CH2:3] (loss of ethylene): broken N1–C2, C3–H4; formed N1–H4; ΔE 20.6 ± 0.6 kcal/mol; Ea = 72.4 ± 0.6 kcal/mol

CCN(CC)C[O:3][CH2:2][CH3:1] → CCN(CC)C[OH:3].[CH2:1]=[CH2:2] (loss of ethylene): broken C1–H4, C2–O3; formed O3–H4; ΔE 19.1 ± 0.6 kcal/mol; Ea = 75.4 ± 0.6 kcal/mol

CC[O:1][CH2:2][N:3](CC)[CH2:4]C → CC[N:3]=[CH2:2].CC[O:1][CH2:4]C (fragmentation): broken O1–C2, N3–C4; formed O1–C4; ΔE 17.1 ± 0.6 kcal/mol; Ea = 94.7 ± 0.6 kcal/mol

CCN(CC)[CH2:3][O:2][CH2:1]C → CCN(CC)[CH:3]=[O:2].C[CH3:1] (loss of ethane): broken C1–O2, C3–H4; formed C1–H4; ΔE -15.0 ± 0.6 kcal/mol; Ea = 95.0 ± 2.1 kcal/mol